Loss of methane, calculated barrier and reaction energy (gas phase, no zero-point energy; products apart; closed-shell steps only; from a machine-learned potential)

barrier, reaction energy in kcal/mol
C=CCN(C)C(O)=C=C(C)N → C.C=CCN(C)C(=O)C#CN: 61.4 ± 0.8, +1.5 ± 0.8
CP/C(C)=C(/C)CN → C.CC(=P)/C(C)=C/N: 70.0 ± 0.6, +13.8 ± 0.6
CC/C=C(C)/C(C)=C(/C)O → C.CCC=C=C(C)C(C)=O: 75.3 ± 0.5, +18.6 ± 0.4
CC1(O)CCNN1 → C.O=C1CCNN1: 82.0 ± 0.5, +0.4 ± 0.5
C[C@H]1C=CC[C@@]1(S)C(C)(C)O → C.CC(=O)[C@]1(S)CC=C[C@@H]1C: 85.2 ± 0.8, +3.6 ± 0.8
CC(O)(F)CCCCN → C.NCCCCC(=O)F: 87.4 ± 0.6, +3.1 ± 0.6
CC(O)(F)ON → C.NOC(=O)F: 88.0 ± 0.4, +8.7 ± 0.4
CO[C@]1(C)CC(=O)[C@H](C)C1 → C.COC1(C)C=CC(=O)C1: 88.0 ± 2.0, +17.6 ± 0.4
CC[C@H](O)[C@@H](C)P → C.CCC(O)C=P: 88.5 ± 2.1, +19.7 ± 0.5
C[C@H]1C[C@@](C)(S)CN(C)O1 → C.CC1CC(=S)CN(C)O1: 93.2 ± 2.1, +19.1 ± 0.7
CC(N)N(C)CF → C.CN(C=N)CF: 96.0 ± 0.5, +7.6 ± 0.5
CCC(C)(CS)CNC → C.CC/C(=C/S)CNC: 108.7 ± 0.6, +17.4 ± 0.6